Calculated start, saddle point and product (gas phase, electronic energies; machine-learned potential, ±0.6 kcal/mol)

OB1CC=CO1 → O[BH-]1C=CC=[O+]1 ([1,2] hydrogen shift)

Start (Å)
O 1.53 -1.47 -1.01
B 0.63 -0.69 -0.37
C 0.22 0.80 -0.70
C -0.79 1.01 0.40
C -0.90 -0.10 1.14
O -0.07 -1.14 0.73
H 1.59 -2.35 -0.62
H -0.20 0.91 -1.69
H 1.06 1.49 -0.63
H -1.36 1.91 0.58
H -1.52 -0.31 1.99

Saddle point (Å), 47.2 kcal/mol above the start
O 1.22 -1.57 -1.18
B 0.67 -0.56 -0.39
C -0.09 0.71 -0.82
C -1.01 1.00 0.18
C -0.93 -0.03 1.11
O -0.06 -0.95 0.86
H 1.87 -2.09 -0.73
H 0.15 1.40 -1.63
H 1.45 0.38 0.05
H -1.62 1.87 0.30
H -1.47 -0.10 2.05

Product (Å), 41.4 kcal/mol from the start
O 1.01 -1.49 -1.19
B 0.90 -0.40 -0.32
C -0.05 0.79 -0.77
C -1.05 0.98 0.12
C -0.93 -0.01 1.15
O -0.01 -0.84 1.04
H 1.77 -2.04 -0.99
H 0.07 1.42 -1.64
H 1.90 -0.00 0.25
H -1.83 1.73 0.12
H -1.58 -0.07 2.03

Bond lengths, start to saddle to product (Å; atoms in order): C3–H9 1.09, 1.79, 2.34; B2–H9 2.24, 1.29, 1.21


CCC(N)(Cl)C(C)=C=C=S → CCC(=N)C(C)=C=C=S.Cl (loss of hydrogen chloride)

Start (Å)
C -0.16 1.02 -1.90
C -0.94 1.10 -0.59
C -0.15 0.60 0.61
N 1.05 1.33 0.78
Cl -1.29 0.84 2.10
C 0.10 -0.89 0.64
C 1.13 -1.40 1.60
C -0.59 -1.71 -0.14
C -1.25 -2.48 -0.90
S -2.06 -3.44 -1.85
H -0.77 1.42 -2.71
H 0.08 -0.01 -2.14
H 0.76 1.58 -1.85
H -1.22 2.14 -0.38
H -1.86 0.53 -0.65
H 0.88 2.32 0.76
H 1.53 1.10 1.64
H 2.12 -1.07 1.29
H 0.94 -1.01 2.60
H 1.12 -2.48 1.64

Saddle point (Å), 21.4 kcal/mol above the start
C -0.11 0.99 -2.14
C -0.79 1.11 -0.77
C 0.06 0.57 0.33
N 0.81 1.37 1.01
Cl -1.00 0.72 3.09
C 0.16 -0.87 0.58
C 1.13 -1.39 1.61
C -0.59 -1.68 -0.17
C -1.30 -2.45 -0.89
S -2.18 -3.39 -1.79
H -0.77 1.41 -2.90
H 0.09 -0.04 -2.39
H 0.83 1.55 -2.16
H -1.03 2.15 -0.54
H -1.72 0.55 -0.76
H 0.67 2.37 0.91
H 1.10 1.07 1.94
H 2.14 -1.05 1.37
H 0.83 -1.00 2.58
H 1.11 -2.47 1.62

Product (Å), 4.4 kcal/mol from the start
C 0.03 0.98 -2.18
C -0.89 1.06 -0.97
C -0.22 0.55 0.28
N 0.30 1.31 1.17
Cl 1.82 1.22 3.90
C -0.11 -0.92 0.48
C 0.66 -1.42 1.67
C -0.69 -1.74 -0.39
C -1.24 -2.50 -1.25
S -1.92 -3.43 -2.32
H -0.48 1.38 -3.06
H 0.31 -0.05 -2.39
H 0.94 1.56 -2.02
H -1.19 2.10 -0.79
H -1.80 0.48 -1.15
H 0.17 2.29 0.93
H 1.18 1.19 2.75
H 1.67 -1.02 1.65
H 0.20 -1.06 2.59
H 0.68 -2.50 1.67

Bond lengths, start to saddle to product (Å; atoms in order): C3–Cl5 1.88, 2.96, 4.21; N4–H17 1.01, 1.02, 1.82; Cl5–H17 2.87, 2.42, 1.31